Calculated reactions, lowest barriers found (gas phase, electronic energies; relative to the pair in contact; products in contact; ±0.6 kcal/mol)

C=C1C=CC=[O+]1.OCBr
1. BrCc1ccco1.C=[OH+]; Ea = 19 kcal/mol, ΔE = 10 kcal/mol

CSCS(=O)(=O)F.[Cl-]
1. CSCCl.O=S([O-])F; Ea = 29 kcal/mol, ΔE = 1 kcal/mol